Calculated barriers (electronic energies, gas phase; relative to separate molecules; closed-shell steps only; machine-learned potential)

reaction, barrier (kcal/mol)
CSN(SN)C1(S)CCCO1 >> CSNSN.S=C1CCCO1  33.9 ± 0.8
CSN(SN)C1(S)CCCO1 >> CSN(SN)C(=S)CCCO  34.6 ± 0.8
CSN(SN)C1(S)CCCO1 >> CCCOC(=S)N(SC)SN  73.2 ± 0.8
N[C@H]1[C@@H]2CC[C@@]1(O)C2 >> C=C(O)CC/C=C/N  62.8 ± 2.1
N[C@H]1[C@@H]2CC[C@@]1(O)C2 >> C[C@H]1CCC(=O)[C@H]1N  69.5 ± 0.6
N[C@H]1[C@@H]2CC[C@@]1(O)C2 >> NCC1CCC(=O)C1  71.3 ± 0.6
N[C@H]1[C@@H]2CC[C@@]1(O)C2 >> CC[C@@H]1CC(=O)[C@H]1N  82.0 ± 0.6
N[C@H]1[C@@H]2CC[C@@]1(O)C2 >> [NH3+][CH-]C1C=C(O)CC1  83.0 ± 0.6
CC(O)CC=N.CCSC1=CNO1 >> CCS[C@]1([C@@H](N)C[C@@H](C)O)C=NO1  12.6 ± 0.9